Calculated relative energies of isomers, eV (electronic energies, gas phase; best shapes found)

CC/C=C(/C)C(C)=O  0.00
CCC/C(C)=C\C=O  0.14 ± 0.01
CC/C=C(/C)C1CO1  1.29 ± 0.01

Fc1cocc1CC[SiH2]P  0.00
C=C1CC[Si@@H](P)[C@@H]2O[C@]12F  0.11 ± 0.03
CCC1=C(F)C([SiH]=P)OC1  0.89 ± 0.03
FC1=C2CC[Si@@H](P)[C@@H]1OC2  1.27 ± 0.03
OC[C@]12CC[Si@@H](P)C1=C2F  1.63 ± 0.03

OCNC#CC=S  0.00
OCN=C=C=CS  0.21 ± 0.02
OCNC1=C=CS1  1.64 ± 0.02

CC[C@@](P)(C#N)[C@H](C)OC  0.00
CC[C@@]1([C@H](C)OC)PC1=N  1.01 ± 0.03
CO[C@@H](C)[C@]1(P)[C]NCC1  1.55 ± 0.03